[R]C(N)(O)Cc1ccncc1 (loss of ammonia): computed barriers against R (electronic energies, gas phase; products apart; lowest routes found; from a machine-learned potential, ±0.8 kcal/mol)

R = vinyl: C=CC(N)(O)Cc1ccncc1 → C=CC(=O)Cc1ccncc1.N

barrier, reaction energy (kcal/mol)
hydroxymethyl: 36, 10
chloromethyl: 39, 12
trimethylsilyl: 40, 11
vinyl: 41, 8
H: 41, 13